Loss of methylamine, calculated (gas phase, electronic energies; products apart; closed-shell steps only)

(barrier, reaction energy; kJ/mol)
CON(C)CCC(O)CN | CN.CON(C)CCC=O | 393 ± 3 | 73 ± 3
CC1=C[C@H](C)[C@@H](N)N1N | CC1=NC(N)C=C1.CN | 388 ± 9 | 0 ± 3
CC(CP)SCN | CC(=S)CP.CN | 243 ± 2 | 70 ± 2
CCCC(C)NC | C/C=C/CC.CN | 305 ± 2 | 75 ± 2
C=C(F)C(CC)NC | C=C(F)/C=C/C.CN | 312 ± 2 | 64 ± 2
CNC(O)(CS)SC | CN.CSC(=O)CS | 153 ± 2 | 18 ± 2
CNC(=O)OCOC | CN.O=C1COCO1 | 350 ± 2 | 78 ± 2
CCSC(=S)C(C)ONC | CCSC(=S)C(C)=O.CN | 220 ± 3 | -112 ± 3
CC/C(C=C=O)=N/CCN | C=NC(=C=C=O)CC.CN | 321 ± 3 | 172 ± 3
C[C@H](/C=C\S)[C@](C)(O)CN | CC(=O)C(C)/C=C\S.CN | 400 ± 3 | 64 ± 3